Substituent effects on [R]CN=C=N with cyanide (substitution at carbon), calculated (gas phase, electronic energies; relative to the pair in contact; products in contact; lowest routes found; ±0.02 eV)

R = formyl: N=C=NCC=O.[C-]#N → N#CCC=O.N#C[NH-]

barrier, reaction energy (eV)
R = acetyl, 1.12, -0.86
R = formyl, 1.22, -0.84
R = chloromethyl, 1.33, -0.97
R = 2-thienyl, 1.62, -0.59
R = amino, 1.72, -0.48